Computed reactant, transition state and product (electronic energies, gas phase; ±0.06 eV)

C=CC(C)N(C)C(=C)C → C/C=C/CC/C(C)=N/C ([3,3] sigmatropic shift)

Reactant (Å):
C -1.459 -1.432 1.762
C -1.134 -0.225 1.303
C 0.263 0.192 0.949
C 0.764 1.197 1.983
N 0.270 0.790 -0.392
C 1.616 1.159 -0.822
C -0.368 -0.048 -1.375
C -1.390 0.448 -2.072
C 0.167 -1.435 -1.593
H -2.472 -1.674 2.046
H -0.714 -2.210 1.866
H -1.891 0.543 1.196
H 0.913 -0.697 0.989
H 1.809 1.456 1.825
H 0.670 0.769 2.980
H 0.166 2.106 1.934
H 2.340 0.339 -0.715
H 1.580 1.456 -1.868
H 1.974 2.006 -0.243
H -1.878 -0.140 -2.836
H -1.745 1.450 -1.879
H 0.073 -2.036 -0.689
H 1.224 -1.411 -1.864
H -0.379 -1.933 -2.391

Transition state (Å), 1.35 eV above it:
C -1.830 -0.978 0.699
C -1.274 0.074 1.402
C 0.103 0.335 1.306
C 0.658 1.515 2.058
N 0.394 0.776 -0.543
C 1.849 0.811 -0.671
C -0.211 -0.192 -1.268
C -1.597 -0.225 -1.266
C 0.548 -1.383 -1.786
H -2.901 -1.129 0.705
H -1.246 -1.873 0.523
H -1.920 0.890 1.707
H 0.748 -0.540 1.275
H 1.720 1.657 1.880
H 0.521 1.369 3.129
H 0.133 2.422 1.762
H 2.356 -0.081 -0.285
H 2.116 0.919 -1.723
H 2.234 1.680 -0.147
H -2.108 -0.980 -1.849
H -2.142 0.687 -1.077
H 1.041 -1.913 -0.964
H 1.329 -1.094 -2.489
H -0.121 -2.076 -2.289

Product (Å), at -0.65 eV:
C -1.728 -0.782 0.243
C -1.113 0.070 1.307
C -0.163 -0.337 2.149
C 0.472 0.527 3.192
N 0.290 1.274 -1.626
C 1.704 1.507 -1.880
C -0.102 0.072 -1.476
C -1.549 -0.167 -1.155
C 0.789 -1.144 -1.549
H -2.799 -0.898 0.426
H -1.289 -1.782 0.278
H -1.452 1.102 1.357
H 0.181 -1.366 2.086
H 1.550 0.589 3.043
H 0.310 0.124 4.193
H 0.065 1.536 3.160
H 2.360 0.858 -1.295
H 1.929 1.355 -2.938
H 1.936 2.540 -1.637
H -1.987 -0.839 -1.898
H -2.066 0.790 -1.210
H 1.401 -1.218 -0.647
H 1.463 -1.088 -2.402
H 0.200 -2.054 -1.629

Bond lengths, start to saddle to product (Å; atoms in order): C3–N5 1.47, 1.92, 4.13; C1–C8 4.27, 2.12, 1.54


S=NC#CO[C@H]1C2=C[C@H]21 → O=C=C(N=S)[C@@H]1C2=C[C@@H]21 ([3,3] sigmatropic shift)

Reactant (Å):
S 2.149 -0.302 2.857
N 2.583 0.477 1.523
C 1.784 0.543 0.495
C 1.246 0.757 -0.590
O 0.451 0.803 -1.583
C -0.882 0.168 -1.408
C -0.803 -1.265 -0.882
C -0.708 -0.868 0.430
C -1.479 0.217 -0.085
H -1.411 0.421 -2.314
H -0.488 -1.301 1.390
H -2.522 0.430 0.120

Transition state (Å), 0.02 eV above it:
S 0.869 0.395 3.383
N 1.768 0.417 2.059
C 1.415 0.322 0.838
C 1.640 0.260 -0.420
O 1.118 0.144 -1.558
C -0.415 -0.078 -1.624
C -1.171 0.903 -0.766
C -0.905 0.189 0.399
C -0.960 -0.874 -0.551
H -0.586 -0.228 -2.677
H -1.066 0.302 1.460
H -1.698 -1.661 -0.635

Product (Å), at -2.10 eV:
S 0.860 -1.036 2.762
N 1.695 -0.411 1.548
C 1.022 0.204 0.542
C 1.839 0.667 -0.434
O 2.531 1.048 -1.265
C -1.018 -0.300 -1.545
C -0.888 0.934 -0.972
C -0.449 0.403 0.436
C -1.260 -0.655 -0.188
H -1.242 -0.702 -2.514
H -0.854 0.883 1.323
H -2.228 -0.943 0.211

Bond lengths, start to saddle to product (Å; atoms in order): O5–C6 1.49, 1.55, 3.81; C3–C8 2.86, 2.36, 1.49